Calculated reactions (gas phase, no zero-point energy; relative to separate molecules; from a machine-learned potential)

Start: CN(N)CCN.OCC1(O)C=C1
→ [CH-]=CC(O)(CO)[N+](C)(N)CCN: barrier 26.1 ± 0.8 kcal/mol

Start: CCCC(F)(Cl)/C=N/CC
→ CC/C=C(F)/C=N/CC.Cl: barrier 51.8 ± 0.7 kcal/mol  (loss of hydrogen chloride)
→ C/C=N/C=C(/F)CCC.Cl: barrier 60.5 ± 0.7 kcal/mol  (loss of hydrogen chloride)
→ CCC[C@@]1(Cl)[C@@H](F)N1CC: barrier 69.5 ± 0.7 kcal/mol
→ CCCC(F)=C=NCC.Cl: barrier 71.0 ± 0.7 kcal/mol  (loss of hydrogen chloride)
→ CC/N=C/C(F)(CC)CCl: barrier 79.0 ± 0.7 kcal/mol

Start: CC(N)C#CCl.Clc1coc(Cl)n1
→ C[C@@H](N)C1=C(Cl)[C@@]2(Cl)N=C(Cl)[C@@H]1O2: barrier 22.5 ± 0.9 kcal/mol  ([4+2] cycloaddition)
→ C[C@@H](N)C1=C(Cl)[C@@H]2O[C@@]1(Cl)N=C2Cl: barrier 23.3 ± 0.9 kcal/mol  ([4+2] cycloaddition)
→ CC(C#CCl)Nc1nc(Cl)co1.Cl: barrier 25.7 ± 0.9 kcal/mol
→ CC(C#CCl)N/C(Cl)=N\C(Cl)=C/O: barrier 45.5 ± 1.0 kcal/mol
→ C[C@@H](C#CCl)N[C@@H]1O[C@@H](Cl)N=C1Cl: barrier 52.6 ± 0.9 kcal/mol  (addition)

Start: C[C@@H]1CCCC(=S)[C@H](CCl)O1
→ CC(=O)CCC/C(S)=C\CCl: barrier 54.1 ± 0.8 kcal/mol
→ C=CCCCC(=S)C(O)CCl: barrier 69.6 ± 0.8 kcal/mol
→ C/C=C/CCC(=S)C(O)CCl: barrier 71.9 ± 0.8 kcal/mol
→ CC(O)CCCC(=S)/C=C/Cl: barrier 72.4 ± 0.8 kcal/mol
→ CC1CCC/C(=C/CCl)SO1: barrier 72.9 ± 2.1 kcal/mol  ([1,3] shift of a group)
→ CCCCCC(=S)C(=O)CCl: barrier 96.6 ± 2.2 kcal/mol

Start: C=NC(C)C=S.COC1=CCS1
→ COC1(C/N=C(/C)C=S)CCS1: barrier 24.7 ± 0.8 kcal/mol  (addition)
→ C=N/C(C)=C/SC1(OC)CCS1: barrier 25.2 ± 0.9 kcal/mol  (addition)
→ CO[C@@H]1SC[C@H]1C/N=C(\C)C=S: barrier 30.8 ± 0.9 kcal/mol  (addition)
→ CO[C@@]1(CN[C@H](C)C=S)C=CS1: barrier 37.9 ± 0.9 kcal/mol  (addition)

Start: COCN=C=CBr
→ C=N/C=C/Br.C=O: barrier 43.2 ± 0.5 kcal/mol  (loss of formaldehyde)
→ CO/C=N\[C]CBr: barrier 59.9 ± 0.5 kcal/mol  ([1,4] hydrogen shift)
→ C=NC#CBr.CO: barrier 62.7 ± 0.5 kcal/mol  (loss of methanol)
→ Br.C#C/N=C\OC: barrier 63.7 ± 0.6 kcal/mol  (loss of hydrogen bromide)
→ COCNC#CBr: barrier 93.1 ± 0.5 kcal/mol

Start: O=C=C1SC1Cl.S=C=C1C=CO1
→ [O+]#C[C@@]1(/C([S-])=C2/C=CO2)S[C@H]1Cl: barrier -3.4 ± 0.8 kcal/mol  (addition)
→ O=C1[C@@H]2OC(=C=S)[C@@H]2[C@]12S[C@@H]2Cl: barrier 8.4 ± 0.8 kcal/mol  ([2+2] cycloaddition)
→ O=C1C(=S)C2=C[C@@H](O2)[C@]12S[C@H]2Cl: barrier 23.8 ± 0.9 kcal/mol  ([4+2] cycloaddition)
→ O=C1[C@@H]2C=C(O2)C(=S)[C@@]12S[C@@H]2Cl: barrier 25.9 ± 0.9 kcal/mol  ([4+2] cycloaddition)

Start: COC(=S)CBr.CPCC(C)=N
→ C=C(CPC)NC(S)(CBr)OC: barrier 34.5 ± 0.9 kcal/mol  (addition)
→ COC(S)(CBr)N/C(C)=C\PC: barrier 34.7 ± 0.8 kcal/mol  (addition)
→ COC(CBr)SN/C(C)=C\PC: barrier 48.8 ± 0.8 kcal/mol  (addition)
→ COP(C)CC(C)=N.S=CCBr: barrier 57.9 ± 0.8 kcal/mol